Calculated reactions, lowest barriers found (gas phase, electronic energies; products apart; from a machine-learned potential)

{
 "reactant": "CC(=O)CP(C)C",
 "reactions_kcal_mol": [
  {
   "product": "C=C(C)O.C=PC",
   "barrier": 50.0,
   "reaction_energy": 41.7,
   "error": 0.5
  },
  {
   "product": "C=C(C)OP(C)C",
   "barrier": 53.6,
   "reaction_energy": 4.1,
   "error": 0.5,
   "type": "[1,3] shift of a group"
  },
  {
   "product": "C/C(O)=C/P(C)C",
   "barrier": 64.6,
   "reaction_energy": 6.3,
   "error": 0.5,
   "type": "[1,3] hydrogen shift"
  },
  {
   "product": "C=C(O)CP(C)C",
   "barrier": 68.8,
   "reaction_energy": 12.2,
   "error": 0.5,
   "type": "[1,3] hydrogen shift"
  },
  {
   "product": "C=PC.CC(C)=O",
   "barrier": 81.2,
   "reaction_energy": 30.7,
   "error": 0.5,
   "type": "loss of acetone"
  },
  {
   "product": "CP1CC(C)(O)C1",
   "barrier": 86.2,
   "reaction_energy": 12.9,
   "error": 0.5
  },
  {
   "product": "C.CP(C)C=C=O",
   "barrier": 88.7,
   "reaction_energy": 21.4,
   "error": 0.5,
   "type": "loss of methane"
  },
  {
   "product": "C=C=O.CP(C)C",
   "barrier": 89.7,
   "reaction_energy": 28.3,
   "error": 0.5,
   "type": "loss of ketene"
  }
 ]
}

* * *

{
 "reactant": "CP(C)CC(=O)CN",
 "reactions_kcal_mol": [
  {
   "product": "C=C(O)CN.C=PC",
   "barrier": 51.7,
   "reaction_energy": 40.8,
   "error": 0.6
  },
  {
   "product": "C=C(CN)OP(C)C",
   "barrier": 54.3,
   "reaction_energy": 4.7,
   "error": 0.6,
   "type": "[1,3] shift of a group"
  },
  {
   "product": "CP(C)CC1(O)CN1",
   "barrier": 63.2,
   "reaction_energy": 23.2,
   "error": 0.6
  },
  {
   "product": "CP(C)C/C(O)=C\\N",
   "barrier": 68.4,
   "reaction_energy": 11.8,
   "error": 0.6,
   "type": "[1,3] hydrogen shift"
  }
 ]
}

* * *

{
 "reactant": "ClCCSC1=CC1",
 "reactions_kcal_mol": [
  {
   "product": "C=C[C]SCCCl",
   "barrier": 33.8,
   "reaction_energy": 13.5,
   "error": 0.5,
   "type": "ring opening"
  },
  {
   "product": "C=CCl.S=C1CC1",
   "barrier": 49.2,
   "reaction_energy": 11.0,
   "error": 0.5
  },
  {
   "product": "C=CSC1=CC1.Cl",
   "barrier": 66.7,
   "reaction_energy": 19.7,
   "error": 0.6,
   "type": "loss of hydrogen chloride"
  },
  {
   "product": "C#CCSCCCl",
   "barrier": 70.1,
   "reaction_energy": -14.3,
   "error": 2.1
  },
  {
   "product": "C=CCl.SC1=CC1",
   "barrier": 73.7,
   "reaction_energy": 26.6,
   "error": 0.5
  }
 ]
}

* * *

{
 "reactant": "CCC(C)(C=N)CC(C)=N",
 "reactions_kcal_mol": [
  {
   "product": "CC[C@]1(C)C=N[C@](C)(N)C1",
   "barrier": 48.4,
   "reaction_energy": -13.6,
   "error": 0.7
  },
  {
   "product": "CCC(C)(C=N)/C=C(/C)N",
   "barrier": 69.5,
   "reaction_energy": 0.7,
   "error": 0.7,
   "type": "[1,3] hydrogen shift"
  },
  {
   "product": "C=C(CC)CC(C)=N.C=N",
   "barrier": 85.4,
   "reaction_energy": 27.2,
   "error": 2.1
  }
 ]
}